Reactions found by calculation (gas phase, no zero-point energy; reactants and products apart; closed-shell steps only; from a machine-learned potential)

C=C(N)[PH:1]C=[O:2].CN[C:3]1=[CH:4]CC1 → C=C(N)/[P:1]=C/[O:2][C:3]1(NC)CC[CH2:4]1 (addition): broken P1-H5; formed O2-C3, H5-C4; barrier 14 ± 1 kcal/mol, ΔE -15 ± 1 kcal/mol

CNC1=CCC1.O=CPC(=[CH2:1])[NH2:2] → CNC1=CCC1.O=CPC([CH3:1])=[NH:2] (hydrogen shift, carried by another molecule): broken N2-H3; formed C1-H3; barrier 48 ± 1 kcal/mol, ΔE -2 ± 1 kcal/mol


N[C:1]12C[N:2]1[O:3][C:4]2=C=O → N[C:1](C[N:2]=[O:3])=[C:4]=C=O (rearrangement): broken C1-N2, O3-C4; barrier 9 ± 1 kcal/mol, ΔE -29 ± 1 kcal/mol


CC(N)=[C:1]=C[O:2][C:3]1(C)B[CH2:4]1 → C/C(N)=[CH:1]/C=[O:2].C[C:3]1=[CH:4]B1 (fragmentation): broken O2-C3, C4-H5; formed C1-H5; barrier 26 ± 1 kcal/mol, ΔE -41 ± 1 kcal/mol

CC(N)=[C:1]=C[O:2][C:3]1(C)B[CH2:4]1 → C/C(N)=[CH:1]\C=[O:2].C[C:3]1=[CH:4]B1 (fragmentation): broken O2-C3, C4-H5; formed C1-H5; barrier 31 ± 1 kcal/mol, ΔE -35 ± 1 kcal/mol

CC(=C=[CH:2][O:3]C1(C)BC1)[NH2:1] → CC(C#[CH:2])=[NH:1].CC1([OH:3])BC1 (fragmentation): broken N1-H4, C2-O3; formed O3-H4; barrier 46 ± 1 kcal/mol, ΔE 15 ± 1 kcal/mol

CC([NH2:1])=[C:2]=COC1(C)BC1 → CC(=[NH:1])/[CH:2]=C\OC1(C)BC1 ([1,3] hydrogen shift): broken N1-H3; formed C2-H3; barrier 49 ± 1 kcal/mol, ΔE -19 ± 1 kcal/mol


S=C1OC[CH2:1][C:2]1(Cl)[Cl:3] → S=C1OC[CH:1]=[C:2]1Cl.[ClH:3] (loss of hydrogen chloride): broken C1-H4, C2-Cl3; formed Cl3-H4; barrier 56 ± 1 kcal/mol, ΔE 9 ± 1 kcal/mol

S=[C:1]1C(Cl)(Cl)C[CH2:3][O:2]1 → S=[CH:1]C(Cl)(Cl)C[CH:3]=[O:2] (rearrangement): broken C1-O2, C3-H4; formed C1-H4; barrier 82 ± 1 kcal/mol, ΔE 14 ± 1 kcal/mol

S=C1C(Cl)(Cl)[CH2:3][CH2:2][O:1]1 → S=C(C(Cl)(Cl)[CH:3]=[CH2:2])[OH:1] (rearrangement): broken O1-C2, C3-H4; formed O1-H4; barrier 83 ± 1 kcal/mol, ΔE 11 ± 1 kcal/mol

S=C1O[CH2:1][CH2:2][C:3]1(Cl)[Cl:4] → S=C1O[CH2:1][C:3]1(Cl)[CH2:2][Cl:4] (rearrangement): broken C1-C2, C3-Cl4; formed C1-C3, C2-Cl4; barrier 91 ± 1 kcal/mol, ΔE 12 ± 1 kcal/mol


C/[CH:1]=C\[CH2:2][O:3][SiH3:4] → C[CH2:1]C=[CH2:2].[O:3]=[SiH2:4] (fragmentation): broken C2-O3, Si4-H5; formed C1-H5; barrier 49 ± 1 kcal/mol, ΔE 24 ± 1 kcal/mol

[SiH3][O:3][CH2:2]/C=C\[CH3:1] → C(C=[CH2:2])=[CH2:1].[SiH3][OH:3] (loss of butadiene): broken C1-H4, C2-O3; formed O3-H4; barrier 63 ± 1 kcal/mol, ΔE 10 ± 1 kcal/mol

C/[CH:1]=C\[CH2:2][O:3][SiH3] → C[CH:1](C=[CH2:2])[O:3][SiH3] ([1,3] shift of a group): broken C2-O3; formed C1-O3; barrier 66 ± 1 kcal/mol, ΔE -3 ± 1 kcal/mol

C/C=C\[CH2:1][O:2][SiH3:3] → C/C=C\[CH:1]=[O:2].[SiH4:3] (fragmentation): broken C1-H4, O2-Si3; formed Si3-H4; barrier 75 ± 1 kcal/mol, ΔE 38 ± 1 kcal/mol

C/C=[CH:1]\[CH2:2][O:3][SiH3] → CC=[C:1]=[CH2:2].[SiH3][OH:3] (fragmentation): broken C1-H4, C2-O3; formed O3-H4; barrier 80 ± 1 kcal/mol, ΔE 23 ± 1 kcal/mol


C1C[CH2:3][O:4][CH:2]1N=[O:1] → C(C[CH:3]=[O:4])/[CH:2]=N\[OH:1] (rearrangement): broken C2-O4, C3-H5; formed O1-H5; barrier 44 ± 1 kcal/mol, ΔE -15 ± 1 kcal/mol

C1CO[CH:2](N=[O:1])C1 → C1CO/[C:2](=N/[OH:1])C1 ([1,3] hydrogen shift): broken C2-H3; formed O1-H3; barrier 62 ± 1 kcal/mol, ΔE -20 ± 1 kcal/mol

O=[N:1]C1CC[CH2:2][O:3]1 → O=[N+:1]1C([O-:3])CC[CH2:2]1 ([1,3] shift of a group): broken C2-O3; formed N1-C2; barrier 63 ± 1 kcal/mol, ΔE 22 ± 1 kcal/mol

O=NC1C[CH2:1][CH2:2][O:3]1 → O=NC(C[CH:1]=[CH2:2])[OH:3] (rearrangement): broken C1-H4, C2-O3; formed O3-H4; barrier 85 ± 1 kcal/mol, ΔE 8 ± 1 kcal/mol

O=[N:1][CH:2]1OCC[CH2:3]1 → O=[N:1][CH:3]1CCO[CH2:2]1 (rearrangement): broken N1-C2, C3-H4; formed N1-C3, C2-H4; barrier 88 ± 2 kcal/mol, ΔE 3 ± 1 kcal/mol

O=N[CH:1]1[CH2:2]CC[O:3]1 → O=N/[CH:1]=[CH:2]\CC[OH:3] (rearrangement): broken C1-O3, C2-H4; formed O3-H4; barrier 88 ± 1 kcal/mol, ΔE 10 ± 1 kcal/mol